N#CCc1ccco1 with 6 partners: lowest computed barriers found (gas phase, no zero-point energy; relative to separate molecules; from a machine-learned potential, ±3 kJ/mol)

barrier and reaction energy in kJ/mol
hydrogen chloride → N#CCC1(Cl)C=CCO1   121   -6
phenol → N=C(Cc1ccco1)C1C=CC=CC1=O   129   44
silane → N#CCC1([SiH3])C=CCO1   161   -27
hydrogen sulfide → N#CCC1(S)C=CCO1   162   -4
phosphine → N#CCC1(P)C=CCO1   177   -14
ethanol → CCOC(=N)Cc1ccco1   219   -62